Loss of hydrogen cyanide, calculated (electronic energies, gas phase; products apart; closed-shell steps only; ±0.6 kcal/mol)

barrier, reaction energy in kcal/mol
C=NN1C=CCC1N>>C#N.NC1CCC=N1  38.8  -17.4
C=C(CC)C(F)C=N>>C#N.CC/C(C)=C\F  41.7  6.7
C=NN1C=CCC1N>>C#N.NC1CC=CN1  61.7  -11.3
C[C@H](CBr)[C@H](N)[C@@H](C)SC=N>>C#N.C[C@H](CBr)[C@H](N)[C@@H](C)S  68.1  10.0
C=C(O)/N=C\Cl>>C#N.C=C(O)Cl  76.0  9.6
CC(C)(C=N)C1=C(Br)N1>>C#N.CC(C)=C1NC1Br  29.0  -22.3